Computed reactions, easiest found (electronic energies, gas phase; relative to the pair in contact; products in contact; closed-shell steps only)

OC1C=CCC1.[Br-]

| product | reaction energy (kJ/mol) | barrier (kJ/mol) |
|---|---|---|
| BrC1C=CCC1.[OH-] | 209 ± 3 | 222 ± 2 |

OB(O)C1C=CCC1.[Br-]

| product | reaction energy (kJ/mol) | barrier (kJ/mol) |
|---|---|---|
| C1=CCCC1.[O-]B(O)Br | 61 ± 3 | 272 ± 3 |
| C=CCCC(Br)B([O-])O | 180 ± 3 | 332 ± 3 |
| C=C[CH-]C=C.OB(O)Br | 229 ± 3 | 336 ± 9 |